Calculated reactions (gas phase, no zero-point energy)

# C=C(CN)C(=C)NC
* CNC1=C(CN)CC1, activation energy 44.5 ± 0.6 kcal/mol  (ring closure (ring of 4))
* C=[NH+][C-](C)C(=C)CN, activation energy 53.4 ± 0.6 kcal/mol  ([1,4] hydrogen shift)
* C=C(CN)/C(C)=N\C, activation energy 65.3 ± 0.6 kcal/mol  ([1,3] hydrogen shift)
* C=C1N(C)C1(C)CN, activation energy 72.7 ± 0.6 kcal/mol
* C/N=C1\CCC1CN, activation energy 81.1 ± 2.1 kcal/mol
* C=CC(=C)NC.C=N, activation energy 106.5 ± 0.6 kcal/mol